Calculated reaction path (gas phase, no zero-point energy; ±0.4 kcal/mol)

CC[C@@](O)(OC)[C@H](C)O → CCC(=O)C(C)O.CO (loss of methanol)

Reactant (Å):
C -0.699 -0.913 -2.064
C 0.043 0.181 -1.308
C 0.424 -0.203 0.112
O 1.395 -1.213 0.023
O 0.927 0.907 0.842
C 2.078 1.526 0.293
C -0.737 -0.708 0.978
C -1.863 0.291 1.140
O -0.199 -1.101 2.236
H -1.692 -1.090 -1.652
H -0.142 -1.846 -2.027
H -0.824 -0.631 -3.108
H -0.546 1.097 -1.269
H 0.968 0.413 -1.836
H 1.431 -1.618 0.897
H 2.811 0.782 -0.016
H 1.820 2.162 -0.555
H 2.501 2.145 1.080
H -1.106 -1.629 0.528
H -2.625 -0.125 1.797
H -2.324 0.520 0.179
H -1.490 1.218 1.571
H 0.219 -0.313 2.601

Transition state (Å), 49.0 kcal/mol above it:
C -0.513 -1.065 -2.160
C 0.240 -0.077 -1.270
C 0.376 -0.650 0.118
O 1.331 -1.519 0.314
O 1.277 0.523 1.119
C 1.865 1.684 0.556
C -0.902 -0.792 0.942
C -1.836 0.403 0.831
O -0.615 -1.087 2.288
H -1.545 -1.194 -1.834
H -0.024 -2.038 -2.140
H -0.529 -0.709 -3.188
H -0.268 0.886 -1.253
H 1.246 0.064 -1.662
H 1.807 -0.540 0.945
H 2.461 1.442 -0.326
H 1.082 2.389 0.280
H 2.506 2.145 1.304
H -1.397 -1.683 0.545
H -2.684 0.245 1.494
H -2.212 0.539 -0.182
H -1.321 1.313 1.141
H 0.022 -0.431 2.584

Product (Å), at +6.8 kcal/mol:
C -0.748 -1.769 -2.491
C 0.300 -0.790 -1.971
C 0.412 -0.697 -0.464
O 1.504 -0.583 0.059
O 1.501 0.691 2.542
C 1.757 2.068 2.329
C -0.872 -0.669 0.357
C -1.591 0.655 0.094
O -0.663 -0.898 1.717
H -1.760 -1.459 -2.235
H -0.587 -2.768 -2.087
H -0.688 -1.834 -3.575
H 0.078 0.217 -2.332
H 1.293 -1.044 -2.339
H 1.838 0.200 1.782
H 1.425 2.392 1.339
H 1.204 2.624 3.080
H 2.819 2.296 2.435
H -1.504 -1.490 0.010
H -2.507 0.677 0.680
H -1.845 0.783 -0.958
H -0.962 1.489 0.405
H -0.039 -0.243 2.068

Bond lengths, start to saddle to product (Å; atoms in order): C3–O5 1.42, 1.79, 3.49; O4–H15 0.97, 1.26, 1.92; O5–H15 2.58, 1.20, 0.97